Computed reactions, easiest found (gas phase, no zero-point energy; products apart, ions in contact; from a machine-learned potential)

Reactions of CC1(OOO)N=NCN1
  C=[NH+]C(C)=O.N#N.[O-]O   energy change -219 ± 9 kJ/mol   activation energy 73 ± 3 kJ/mol
  Cc1nnc[nH]1.OOO   energy change -51 ± 3 kJ/mol   activation energy 160 ± 3 kJ/mol
  CC1=NCN=N1.OOO   energy change 34 ± 3 kJ/mol   activation energy 184 ± 3 kJ/mol

Reactions of C[C@@H](CN[SiH3])[C@@H](O)S
  CC(C=S)CN[SiH3].O   energy change 57 ± 2 kJ/mol   activation energy 179 ± 2 kJ/mol  (loss of water)
  CC(C=O)CN[SiH3].S   energy change 47 ± 2 kJ/mol   activation energy 190 ± 2 kJ/mol  (loss of hydrogen sulfide)

Reactions of N#CC(=S)O/N=C/N
  N#CC(=O)S.N#CN   energy change -102 ± 2 kJ/mol   activation energy 134 ± 2 kJ/mol
  N#CC(=O)S/N=C/N   energy change -143 ± 2 kJ/mol   activation energy 155 ± 9 kJ/mol  ([1,3] shift of a group)
  N#CC(=S)ONC=N   energy change 43 ± 2 kJ/mol   activation energy 217 ± 2 kJ/mol  ([1,3] hydrogen shift)
  N#CC(=S)C(N)N=O   energy change 88 ± 2 kJ/mol   activation energy 276 ± 9 kJ/mol  ([1,3] shift of a group)
  NC(N=O)N=C=C=S   energy change 248 ± 9 kJ/mol   activation energy 280 ± 9 kJ/mol  ([3,3] sigmatropic shift)

Reactions of C#CC(Cl)=C(O)O
  C=C=C(Cl)C(=O)O   energy change -77 ± 2 kJ/mol   activation energy 143 ± 2 kJ/mol  ([1,5] hydrogen shift)
  C#CC(Cl)=C=O.O   energy change 100 ± 2 kJ/mol   activation energy 221 ± 2 kJ/mol  (loss of water)
  C#CC(Cl)C(=O)O   energy change -51 ± 2 kJ/mol   activation energy 223 ± 2 kJ/mol  ([1,3] hydrogen shift)
  OC(O)=C=C=CCl   energy change 58 ± 2 kJ/mol   activation energy 304 ± 2 kJ/mol  ([1,3] shift of a group)